Calculated reaction energies (gas phase, no zero-point energy; reactants and products apart; closed-shell steps only; from a machine-learned potential, ±0.04 eV)

# CCNSO.C[SiH2]N1CN1

| product | reaction energy (eV) | kind |
|---|---|---|
| CCN(S)[SiH](C)N1CN1.O | -1.47 |  |


# C=C(/C=C/C(C)C)CC#N

| product | reaction energy (eV) | kind |
|---|---|---|
| CC(C)=C/C=C(\C)CC#N | -0.15 | [1,5] hydrogen shift |


# C=CC(F)(S)Cl.O=C1NCOS1

| product | reaction energy (eV) | kind |
|---|---|---|
| C=C[C@](F)(Cl)S[C@]1(O)NCOS1 | +0.16 | addition |
| C[C@H](OC1=NCOS1)[C@@](F)(S)Cl | -0.34 | addition |
| FC(S)(Cl)CCOC1=NCOS1 | -0.33 | addition |
| C[C@H](OC1=NCOS1)[C@](F)(S)Cl | -0.33 | addition |
| C[C@H](N1COSC1=O)[C@@](F)(S)Cl | -1.05 | addition |